Calculated reaction path (gas phase, no zero-point energy; ±0.02 eV)

CC(=O)C[S-] → C=C([O-])CS ([1,4] hydrogen shift)

Start (Å)
C -0.62 -0.08 1.13
S -2.15 -0.70 0.33
C 0.55 -0.32 0.23
C 0.52 0.37 -1.13
O 1.48 -1.04 0.52
H -0.43 -0.58 2.07
H -0.71 1.00 1.31
H 0.06 1.35 -1.05
H -0.11 -0.22 -1.79
H 1.53 0.43 -1.52

Saddle point (Å), 1.25 eV above the start
C -0.50 -0.09 1.08
S -1.96 -0.49 0.04
C 0.76 -0.12 0.19
C 0.55 0.35 -1.13
O 1.78 -0.67 0.65
H -0.37 -0.81 1.88
H -0.62 0.91 1.51
H -0.03 1.26 -1.25
H -0.87 -0.36 -1.05
H 1.38 0.23 -1.82

Product (Å), 0.87 eV from the start
C -0.45 -0.16 0.98
S -2.06 -0.09 0.12
C 0.86 0.07 0.19
C 0.81 0.48 -1.12
O 1.87 -0.19 0.91
H -0.36 -1.12 1.47
H -0.52 0.60 1.76
H -0.11 0.73 -1.61
H -1.67 -0.77 -0.96
H 1.75 0.64 -1.65

Bond lengths, start to saddle to product (Å; atoms in order): C4–H9 1.09, 1.59, 2.78; S2–H9 2.98, 1.55, 1.34


C[C@H]1C=CC(=O)[C@H](C)N1CO → C=O.C[C@@H]1N[C@@H](C)C=CC1=O (loss of formaldehyde)

Start (Å)
C -0.15 -2.29 -0.12
C -0.49 -1.07 0.75
C 0.48 -0.97 1.87
C 1.46 -0.05 1.90
C 1.67 0.85 0.76
O 2.59 1.64 0.74
C 0.72 0.71 -0.43
C 0.61 2.04 -1.16
N -0.58 0.20 0.03
C -1.61 0.19 -0.99
O -2.29 1.42 -1.07
H -0.89 -2.43 -0.91
H 0.83 -2.18 -0.58
H -0.13 -3.19 0.49
H -1.48 -1.24 1.18
H 0.38 -1.69 2.67
H 2.16 0.02 2.72
H 1.21 -0.01 -1.11
H 1.61 2.38 -1.40
H 0.03 1.94 -2.07
H 0.13 2.78 -0.53
H -1.22 -0.00 -1.99
H -2.31 -0.61 -0.73
H -2.42 1.71 -0.16

Saddle point (Å), 1.69 eV above the start
C -0.16 -2.27 0.01
C -0.57 -1.01 0.76
C 0.31 -0.78 1.94
C 1.31 0.11 1.93
C 1.63 0.89 0.72
O 2.58 1.63 0.68
C 0.75 0.67 -0.52
C 0.65 1.95 -1.34
N -0.59 0.19 -0.09
C -1.74 0.22 -1.13
O -2.43 1.24 -0.58
H -0.81 -2.45 -0.85
H 0.87 -2.21 -0.33
H -0.24 -3.13 0.67
H -1.60 -1.12 1.10
H 0.14 -1.40 2.81
H 1.95 0.27 2.78
H 1.24 -0.11 -1.11
H 1.65 2.36 -1.44
H 0.25 1.76 -2.32
H 0.02 2.68 -0.84
H -1.32 0.38 -2.13
H -2.23 -0.77 -1.10
H -1.34 1.05 0.26

Product (Å), 0.49 eV from the start
C -0.23 -2.16 0.24
C -0.55 -0.77 0.78
C 0.21 -0.52 2.05
C 1.25 0.31 2.12
C 1.76 0.99 0.91
O 2.70 1.77 0.97
C 1.09 0.62 -0.41
C 1.23 1.72 -1.44
N -0.32 0.26 -0.23
C -2.73 0.01 -1.66
O -3.45 0.12 -0.70
H -0.84 -2.38 -0.64
H 0.82 -2.24 -0.04
H -0.43 -2.92 0.99
H -1.62 -0.74 1.01
H -0.11 -1.07 2.94
H 1.78 0.50 3.04
H 1.62 -0.28 -0.76
H 2.27 1.99 -1.56
H 0.82 1.38 -2.39
H 0.68 2.60 -1.12
H -2.40 0.87 -2.25
H -2.39 -0.98 -2.01
H -0.82 1.09 0.05

Changing bonds at start, saddle and product (Å; atoms numbered as listed): N9–C10 1.45, 1.55, 2.82; O11–H24 0.96, 1.39, 2.90; N9–H24 2.39, 1.20, 1.01